Calculated start, saddle point and product (electronic energies, gas phase; ±0.8 kcal/mol)

O=C=C(O)[C@@]1(CO)CC[C@@H]1[SiH3] → C=O.O=C/C(O)=C1/CCC1[SiH3] (loss of formaldehyde)

Reactant (Å):
O -2.5 2.3 -0.8
C -2.2 1.3 -0.4
C -1.8 0.1 0.0
O -2.8 -0.8 0.4
C -0.3 -0.3 0.2
C -0.1 -0.6 1.7
O -0.3 0.5 2.5
C 0.1 -1.4 -0.8
C 0.6 -0.3 -1.7
C 0.6 0.7 -0.5
Si 2.3 1.0 0.2
H -2.9 -1.4 -0.3
H -0.7 -1.4 2.0
H 0.9 -0.9 1.8
H -1.2 0.8 2.4
H 0.9 -2.0 -0.4
H -0.7 -2.0 -1.2
H -0.1 0.0 -2.5
H 1.6 -0.5 -2.2
H 0.2 1.7 -0.7
H 3.0 -0.4 0.4
H 3.1 1.7 -0.8
H 2.3 1.7 1.5

Transition state (Å), 46.5 kcal/mol above it:
O -2.6 2.5 0.3
C -2.0 1.5 0.6
C -1.8 0.2 0.0
O -2.8 -0.7 0.1
C -0.4 -0.3 0.0
C -0.1 -0.5 1.7
O -0.3 0.6 2.4
C 0.0 -1.5 -0.8
C 0.7 -0.5 -1.8
C 0.6 0.6 -0.7
Si 2.3 1.0 0.1
H -2.4 -1.6 0.0
H -0.7 -1.4 2.0
H 1.0 -0.8 1.6
H -1.3 1.3 1.7
H 0.7 -2.1 -0.3
H -0.8 -2.1 -1.2
H 0.1 -0.3 -2.6
H 1.7 -0.8 -2.1
H 0.2 1.6 -1.1
H 3.0 -0.3 0.4
H 3.1 1.7 -0.9
H 2.2 1.8 1.3

Product (Å), at 2.4 kcal/mol:
O -2.7 1.2 1.6
C -1.8 1.1 0.8
C -1.4 -0.1 0.1
O -2.1 -1.2 0.4
C -0.3 -0.1 -0.7
C -0.9 -1.0 3.2
O 0.1 -0.5 2.7
C 0.3 -1.2 -1.6
C 1.1 -0.1 -2.3
C 0.7 0.9 -1.2
Si 2.0 1.3 0.0
H -1.8 -1.9 -0.1
H -1.8 -0.4 3.3
H -0.9 -2.0 3.5
H -1.1 2.0 0.6
H 0.9 -1.9 -1.0
H -0.4 -1.8 -2.2
H 0.7 0.2 -3.3
H 2.2 -0.3 -2.4
H 0.3 1.9 -1.6
H 2.6 -0.0 0.5
H 3.1 2.0 -0.6
H 1.5 2.0 1.2

Bond lengths, start to saddle to product (Å; atoms in order): C5–C6 1.52, 1.74, 4.08; O7–H15 0.96, 1.45, 3.53; C2–H15 3.03, 1.22, 1.10